Calculated reactions, lowest barriers found (gas phase, electronic energies; products apart; closed-shell steps only; ±2 kJ/mol)

NN[C@@H]1N[C@H]1O

| product | barrier (kJ/mol) | reaction energy (kJ/mol) | kind |
|---|---|---|---|
| NNC(N)C=O | 179 | -87 |  |
| NN[CH-]/[NH+]=C/O | 181 | 122 | ring opening |
| N=CC(O)NN | 191 | -60 |  |
| NNC1C=N1.O | 280 | 89 | loss of water |


O=C(CNS)/C(Br)=C/S

| product | barrier (kJ/mol) | reaction energy (kJ/mol) | kind |
|---|---|---|---|
| [O-]C1=C(Br)C(S)[NH+](S)C1 | 170 | 139 | ring closure (ring of 5) |
| C=[NH+][S-].O=C/C(Br)=C/S | 219 | 122 |  |
| O/C(CNS)=C(/Br)C=S | 283 | 8 | [1,5] hydrogen shift |
| O/C(CNS)=C(\Br)C=S | 292 | 19 | [1,5] hydrogen shift |